Calculated relative energies of isomers, kJ/mol (electronic energies, gas phase; best shapes found)

isomer,energy
CC1=NCC(C)(Cl)C1,0
C=C1C[C@@H](C)[C@@H](Cl)N1,19 ± 2
C=C1CC(C)(Cl)CN1,36 ± 2
C=C1CC(CCl)CN1,47 ± 2

isomer,energy
CP(C#CNN)C(N)F,0
CP(/C=[C-]/[NH+]=N)C(N)F,80 ± 3
CP(#C/C=N\N)C(N)F,103 ± 3

isomer,energy
CO/C=C(/C)C=O,0
C/C(=C/O)C1CO1,47 ± 1
C=C1[C@@H](O)[C@@H]1OC,168 ± 1

isomer,energy
C/N=C(\F)C(=S)C(=O)Cl,0
C/N=C(\F)C(=C=O)SCl,16 ± 3
CN1[S+]2/C(=C(/[O-])Cl)C12F,62 ± 3
CN1SC2=C(Cl)OC21F,299 ± 3